Easiest reactions found, calculated (gas phase, electronic energies; closed-shell steps only; ±4 kJ/mol)

CC(=O)SCc1ccc(Cl)cc1
1. C=C1C=CC(Cl)=CC1OC(C)=S; energy change 181 kJ/mol, barrier 256 kJ/mol  ([3,3] sigmatropic shift)